Loss of isocyanic acid, calculated reaction energy (gas phase, no zero-point energy; products apart; closed-shell steps only; from a machine-learned potential, ±3 kJ/mol)

reaction energy in kJ/mol
- NC(=O)CC(C(=O)O)c1cccs1 → CC(C(=O)O)c1cccs1.N=C=O: 72
- CCC(=C=O)OC(N)=O → CCC(O)=C=O.N=C=O: 90
- O=C=NC(F)=C=C1CN1 → FC#CC1=NC1.N=C=O: 122
- N#COC(=O)OCC=N → N#CCOC=O.N=C=O: -76
- CCC(=C=O)OC(N)=O → CCC(=O)C=O.N=C=O: 4